Addition, calculated barrier and reaction energy (electronic energies, gas phase; relative to separate molecules; closed-shell steps only; from a machine-learned potential)

(barrier, reaction energy; kJ/mol)
- CN1CC=CS1.COC(O)CO → CO[C@H](CO)O[C@@H]1CSN(C)C1: 271 ± 4, -36 ± 4
- S=C/C=C1/CN1.[C]1C=NCN1 → S=C[C@H](C1=NC1)[C@H]1C=NCN1: -20 ± 3, -186 ± 3
- C=C1CCC1=S.OC1(Cl)CC1 → O[C@]1(Cl)C[C@H]1CC1=C(S)CC1: 191 ± 3, -85 ± 3
- C=CC(=C)SN.CCC(F)S → C/C=C(\CC(F)(S)CC)SN: 220 ± 9, -108 ± 3
- CC=C=C(C)Cl.S=CC(Br)C1=NON1 → CC#C[C@](C)(Cl)[C@@H](S)[C@H](Br)C1=NON1: 115 ± 4, -101 ± 4
- C/N=C/P.OC=C=NCO → C=NC(P)/C(=C/O)NCO: 143 ± 3, -159 ± 3
- CC#CC(=O)S.F[C@H]1CN2C[C@H]12 → CC(=C=C(O)S)[C@@H]1[C@H](F)[C@H]2CN21: 295 ± 4, -26 ± 4